Calculated start, saddle point and product (gas phase, no zero-point energy; ±0.7 kcal/mol)

Nc1ccc(CC=C=CC=O)cc1 → NC1=CC=C2CC=C3C=CO[C@H]1[C@@H]32

24
reactant, positions in Å
C 0.558 2.319 1.450
C -0.653 1.816 1.550
C -1.857 1.318 1.555
C -2.218 0.008 0.889
C 0.949 3.150 0.290
O 0.226 3.427 -0.639
C -1.065 -0.614 0.153
C -0.587 -0.037 -1.024
C 0.512 -0.563 -1.685
C 1.169 -1.690 -1.185
N 2.314 -2.182 -1.818
C 0.696 -2.271 -0.009
C -0.406 -1.734 0.647
H 1.309 2.116 2.202
H -2.647 1.873 2.048
H -3.048 0.204 0.206
H -2.598 -0.681 1.646
H 1.992 3.512 0.314
H -1.063 0.853 -1.417
H 0.873 -0.093 -2.591
H 2.497 -3.155 -1.639
H 2.356 -1.982 -2.803
H 1.196 -3.140 0.398
H -0.753 -2.197 1.562

24
transition state, 39.9 kcal/mol above the reactant
C 0.787 1.151 2.239
C -0.380 0.784 1.571
C -1.681 1.087 1.553
C -2.538 0.229 0.657
C 1.983 1.345 1.506
O 2.050 1.275 0.267
C -1.503 -0.416 -0.218
C -1.468 -0.350 -1.579
C -0.266 -0.579 -2.283
C 0.929 -0.815 -1.613
N 2.123 -0.926 -2.317
C 0.919 -0.888 -0.218
C -0.286 -0.685 0.524
H 0.855 1.036 3.314
H -2.071 1.935 2.099
H -3.251 0.816 0.079
H -3.109 -0.502 1.240
H 2.902 1.496 2.092
H -2.351 -0.056 -2.130
H -0.259 -0.502 -3.362
H 2.904 -1.261 -1.780
H 2.056 -1.365 -3.219
H 1.812 -1.208 0.299
H -0.402 -1.346 1.380

24
product, 3.8 kcal/mol relative to the reactant
C 0.793 1.078 2.236
C -0.425 0.559 1.651
C -1.704 0.953 1.743
C -2.564 0.297 0.681
C 1.876 1.109 1.443
O 1.895 0.660 0.159
C -1.504 -0.253 -0.243
C -1.454 -0.322 -1.574
C -0.199 -0.638 -2.250
C 0.987 -0.663 -1.608
N 2.211 -0.785 -2.254
C 1.082 -0.505 -0.115
C -0.278 -0.504 0.585
H 0.833 1.532 3.215
H -2.078 1.690 2.441
H -3.226 1.005 0.183
H -3.191 -0.496 1.104
H 2.810 1.570 1.728
H -2.319 -0.086 -2.181
H -0.212 -0.777 -3.325
H 2.964 -1.148 -1.695
H 2.177 -1.186 -3.175
H 1.658 -1.351 0.278
H -0.378 -1.482 1.074

Changing bonds at start, saddle and product (Å; atoms numbered as listed): C2–C13 3.67, 1.81, 1.51; O6–C12 5.75, 2.49, 1.45


B[C@@H](O)[C@H](C)SC → B[C@H](C)[C@@H](O)SC

18
reactant, positions in Å
B -0.754 -1.715 1.840
C 0.023 -1.422 0.522
O -0.562 -2.079 -0.593
C 0.240 0.077 0.267
C -1.071 0.783 -0.042
S 1.460 0.183 -1.083
C 1.449 1.939 -1.477
H -0.428 -1.130 2.824
H -1.612 -2.535 1.878
H 1.023 -1.852 0.734
H -0.060 -1.834 -1.377
H 0.698 0.507 1.159
H -1.756 0.671 0.802
H -1.541 0.350 -0.922
H -0.925 1.848 -0.205
H 1.631 2.534 -0.584
H 2.268 2.098 -2.174
H 0.519 2.244 -1.949

18
transition state, 63.2 kcal/mol above the reactant
B -0.820 -1.502 2.009
C 0.170 -1.442 0.706
O -0.345 -1.993 -0.463
C -0.134 -0.076 1.027
C -1.193 0.706 0.324
S 1.905 0.057 -1.904
C 1.541 1.786 -2.190
H -0.331 -1.577 3.089
H -1.979 -1.645 1.799
H 1.163 -1.794 0.982
H 0.006 -1.473 -1.198
H 0.523 0.440 1.714
H -1.768 1.311 1.024
H -1.869 0.040 -0.207
H -0.745 1.387 -0.406
H 1.742 2.317 -1.257
H 2.223 2.178 -2.942
H 0.510 1.946 -2.488

18
product, 2.8 kcal/mol relative to the reactant
B -0.779 -0.923 2.020
C 0.656 -1.045 -0.143
O -0.084 -1.722 -1.139
C -0.254 -0.184 0.751
C -1.366 0.542 -0.017
S 2.145 -0.210 -0.783
C 1.575 1.428 -1.272
H -0.220 -1.885 2.446
H -1.708 -0.475 2.616
H 1.099 -1.839 0.455
H -0.355 -1.086 -1.804
H 0.387 0.574 1.237
H -1.874 1.244 0.641
H -2.109 -0.169 -0.374
H -0.997 1.100 -0.876
H 1.138 1.969 -0.436
H 2.469 1.954 -1.598
H 0.875 1.395 -2.105

Bond lengths, start to saddle to product (Å; atoms in order): B1–C2 1.56, 1.64, 2.60; C4–S6 1.82, 3.57, 2.85; B1–C4 2.58, 1.86, 1.56; C2–S6 2.69, 3.47, 1.82


NNC(N)S → N/C=N\N.S (loss of hydrogen sulfide)

12
reactant, positions in Å
N 1.413 0.263 -0.659
N 0.356 0.927 0.027
C -0.626 -0.025 0.464
N -0.019 -0.956 1.359
S -1.457 -0.936 -0.965
H 2.231 0.852 -0.608
H 1.172 0.103 -1.631
H -0.096 1.607 -0.571
H -1.423 0.523 0.961
H -0.640 -1.727 1.560
H 0.827 -1.313 0.934
H -2.289 0.055 -1.313

12
transition state, 20.9 kcal/mol above the reactant
N 1.532 0.119 -0.396
N 0.355 0.779 0.037
C -0.438 0.016 0.773
N -0.005 -1.043 1.406
S -1.576 -0.213 -1.960
H 2.242 0.827 -0.527
H 1.302 -0.270 -1.311
H -0.214 1.148 -0.749
H -1.456 0.343 0.902
H -0.641 -1.611 1.932
H 0.920 -1.377 1.178
H -2.574 0.653 -1.728

12
product, -2.6 kcal/mol relative to the reactant
N 0.990 -0.240 -0.407
N -0.380 -0.164 -0.052
C -0.595 -0.475 1.169
N 0.387 -0.787 2.085
S -0.995 0.840 -3.244
H 1.526 0.397 0.176
H 1.052 0.100 -1.358
H -1.173 0.478 -1.960
H -1.615 -0.445 1.524
H 0.067 -1.272 2.905
H 1.209 -1.200 1.668
H -1.025 2.142 -2.948

Bond lengths, start to saddle to product (Å; atoms in order): N2–H8 1.01, 1.04, 2.16; C3–S5 1.89, 2.97, 4.62; S5–H8 2.91, 2.28, 1.35